Calculated relative energies of isomers, kcal/mol (electronic energies, gas phase; best shapes found; ±0.7 kcal/mol)

| isomer | energy |
|---|---|
| CC1=NCBCC1 | 0.0 |
| CC1=[NH+]C=[BH-]CC1 | 8.2 |
| C[C@@]12CCB[C@@H]1N2 | 12.0 |
| CC[C@]1(C)[C@H]2BN21 | 24.6 |
| CC12C=[N+]1[BH2-]CC2 | 40.5 |

---

| isomer | energy |
|---|---|
| C=C/C=C(/F)C(=S)CN | 0.0 |
| C=C=C/C(F)=C(\S)CN | 11.8 |
| C=C1CC1(F)C(=S)CN | 20.7 |

---

| isomer | energy |
|---|---|
| O=C1C#CC(=O)CC(=O)CC1 | 0.0 |
| C=C1CCC(=O)C(=C=C=O)O1 | 3.2 |
| C=C1CCC(=O)C#CC(=O)O1 | 11.8 |
| C=C1COC(=C)C(=C=C=O)O1 | 22.4 |
| C=CC(=C)OC(=C=C=O)C=O | 25.2 |

---

| isomer | energy |
|---|---|
| C=C(C)C1=CC(N)N=C1CC | 0.0 |
| C=C(C)C1=CC(N)N/C1=C\C | 4.5 |
| C=C(C)/C(=C/C=N)C(=N)CC | 12.5 |

---

| isomer | energy |
|---|---|
| CNSc1cc(Cl)ccn1 | 0.0 |
| CNSC1=C=C(Cl)C=CN1 | 48.7 |
| CNSC#C/C(Cl)=C\C=N | 62.1 |

---

| isomer | energy |
|---|---|
| CC[C@@H]1[C@@H](Cl)SCCN1C | 0.0 |
| C=CN(C)[C@H](CC)[C@H](S)Cl | 15.2 |
| C/C=C/C(Cl)SCCNC | 15.7 |
| C/C=C/N(C)CCSCCl | 16.8 |

---

| isomer | energy |
|---|---|
| C#CC(/C=C/C)(CCF)ON | 0.0 |
| C=C[C@@H]1C(=C)[C@]1(CCF)ON | 3.5 |
| C/C=C/[C@@]12C[C@H](F)C[C-]1[O+]2N | 36.3 |

---

| isomer | energy |
|---|---|
| CC1(S)CSCC1=O | 0.0 |
| C[C@@]12CSC[C@]1(O)S2 | 7.6 |
| CC1(S)CSC=C1O | 10.4 |
| C/C(CS)=C(\O)C=S | 18.6 |

---

| isomer | energy |
|---|---|
| C1CCC(C2COC2)NC1 | 0.0 |
| C=NC(CCC)C1COC1 | 16.1 |
| C=NC(CCC)[C-]1C[OH+]C1 | 100.2 |

---

| isomer | energy |
|---|---|
| C=CC1(C)NCN([SiH2]O)N1C | 0.0 |
| C=NN(CN/C(C)=C/C)[SiH2]O | 1.2 |
| C=CC(C)(N=C)N(C)N[SiH2]O | 11.7 |